Calculated reactions, lowest barriers found (electronic energies, gas phase; reactants and products apart; closed-shell steps only)

reaction, barrier, reaction energy (kcal/mol)
CO/C=C/S.N=NC1(N)CN1>>CO[C@H](C=S)NN[C@]1(N)CN1  13.2 ± 0.8  -15.7 ± 0.8
CO/C=C/S.N=NC1(N)CN1>>CO[C@H](CS)/N=N/[C@]1(N)CN1  66.2 ± 0.9  -24.3 ± 0.8
COC/C(N)=N\CCO>>COCC(=N)NCCO  47.4 ± 0.6  -0.6 ± 0.6
COC/C(N)=N\CCO>>C=C(N)NCCO.C=O  64.1 ± 0.6  20.5 ± 0.6
COC/C(N)=N\CCO>>C=NC(N)COC.C=O  65.3 ± 0.6  33.2 ± 0.6
COC/C(N)=N\CCO>>C=CO.COCC(=N)N  74.8 ± 0.6  15.6 ± 0.6
COC/C(N)=N\CCO>>C=C/N=C(/N)COC.O  75.9 ± 0.6  10.0 ± 0.6
CC(C)C(F)CO>>CC(C)=CCO.F  57.0 ± 0.5  14.6 ± 0.5
CC(C)C(F)CO>>CC(C)/C=C/O.F  63.1 ± 0.5  12.8 ± 0.5
CC(C)C(F)CO>>C=O.CC(C)CF  99.2 ± 0.5  22.0 ± 0.5
CC(C)C(F)CO>>CC(C)CC(O)F  111.7 ± 0.6  -7.4 ± 0.5
ClC#CC1=C[C@H]2C[C@@H]12>>ClC#CC1=CCC=C1  28.1 ± 2.1  -45.6 ± 0.6
ClC#CC1=C[C@H]2C[C@@H]12>>C=C1C=CC1C#CCl  59.2 ± 2.1  -13.4 ± 0.6
ClC#CC1=C[C@H]2C[C@@H]12>>ClC1=C=C2C=CC2C1  59.7 ± 2.1  11.1 ± 0.6
ClC#CC1=C[C@H]2C[C@@H]12>>ClC#CC1=CC=CC1  71.5 ± 0.6  -46.8 ± 0.6
CC(C)CC1C=COOC1>>C=O.CC(C)C/C=C/C=O  17.6 ± 2.0  -36.8 ± 0.4
CC/C=C/C(CC)(CN)OC>>C=O.CCC/C=C(/CC)CN  48.6 ± 0.8  11.6 ± 0.8
CC/C=C/C(CC)(CN)OC>>C#CCC.CC[C-](CN)[OH+]C  119.7 ± 0.8  110.3 ± 0.8
CCOC(CN)/C(C)=N/C>>C=N.CCO/C=C(/C)NC  45.3 ± 0.7  26.6 ± 0.7
CCOC(CN)/C(C)=N/C>>CN[C@@]1(C)[C@@H](C)O[C@H]1CN  65.0 ± 2.1  2.9 ± 0.7
CCOC(CN)/C(C)=N/C>>C.CCOC1CN/C1=N\C  105.0 ± 0.7  19.1 ± 0.7
C1=C[C@H]2OC[Si@@H](C1)S2>>S[SiH]1C=CC=COC1  45.9 ± 0.6  6.6 ± 0.6
C1=C[C@H]2OC[Si@@H](C1)S2>>O=C[SiH]1CCC=CS1  58.9 ± 0.6  -0.3 ± 0.6
C1=C[C@H]2OC[Si@@H](C1)S2>>OC[SiH]1C=CC=CS1  62.0 ± 0.6  0.2 ± 0.6
C1=C[C@H]2OC[Si@@H](C1)S2>>S[SiH]1CC=C=COC1  79.5 ± 0.6  30.2 ± 0.6
C1=C[C@H]2OC[Si@@H](C1)S2>>COC1C=CC=[SiH]S1  82.2 ± 0.6  32.6 ± 0.6
CNC(OC)SC>>C/N=C\SC.CO  48.5 ± 0.5  10.8 ± 0.5
CNC(OC)SC>>C=S.CNCOC  55.9 ± 0.5  27.6 ± 0.5
CNC(OC)SC>>C/N=C/SC.CO  57.3 ± 0.5  9.0 ± 0.5
CNC(OC)SC>>CNSC(C)OC  91.8 ± 0.5  5.0 ± 0.5
CNC1CN=N1.NSC(O)C=O>>CN([C@H]1CN=N1)[C@H](O)[C@@H](O)SN  27.5 ± 0.8  -10.4 ± 0.8
CNC1CN=N1.NSC(O)C=O>>CNC1=NN([C@H](O)[C@@H](O)SN)C1  35.2 ± 0.8  -26.5 ± 0.8
C=CSC#CC(=C)N>>C#C.C=C(N)C=C=S  55.2 ± 0.6  24.2 ± 0.6
C=CSC#CC(=C)N>>C=CCC(N)=C=C=S  59.2 ± 0.6  -14.5 ± 0.6
C=CSC#CC(=C)N>>C=[C-][S+]=C=C=C(C)N  67.9 ± 0.6  47.0 ± 0.6
CCN(SC)C1=CC1>>C=S.CCN=C1CC1  40.1 ± 0.6  2.8 ± 0.6
CCN(SC)C1=CC1>>C=C.CSN=C1CC1  56.0 ± 0.6  4.3 ± 0.6
CCN(SC)C1=CC1>>C=C.CSNC1=CC1  80.3 ± 0.6  22.2 ± 0.6